Computed barriers for different R in [R]C1CO1 with bromide (electronic energies, gas phase; relative to the pair in contact; products in contact; closed-shell steps only; lowest routes found)

R = 4-methylphenyl: Cc1ccc(C2CO2)cc1.[Br-] → C=Cc1ccc(C)cc1.[O-]Br

| R | barrier (kcal/mol) | reaction energy (kcal/mol) |
|---|---|---|
| cyano | 62.6 ± 0.4 | +48.7 ± 0.5 |
| phenyl | 62.5 ± 0.7 | +51.1 ± 0.8 |
| 4-methoxyphenyl | 68.3 ± 0.8 | +47.9 ± 0.9 |
| H | 68.5 ± 0.3 | +55.3 ± 0.4 |
| 4-methylphenyl | 70.3 ± 0.8 | +50.7 ± 0.8 |
| dimethylphosphino | 65.2 ± 0.5 | +50.2 ± 0.6 |
| methylthio | 67.4 ± 0.5 | +48.8 ± 0.6 |
| isopropenyl | 66.9 ± 0.5 | +54.5 ± 0.6 |
| propargyl | 67.1 ± 0.5 | +54.8 ± 0.5 |
| cyclopropyl | 70.2 ± 0.5 | +52.1 ± 0.6 |